Calculated reaction path (gas phase, electronic energies; machine-learned potential, ±5 kJ/mol)

C1C[C@@H]2C[C@@H]2P1 → CC1=CPCC1

Start (Å)
C -1.40 0.18 0.87
C -1.07 -0.56 -0.44
C 0.23 -0.01 -0.99
C 1.51 -0.69 -0.59
C 1.10 0.58 0.10
P 0.25 0.42 1.72
H -1.84 1.15 0.65
H -2.09 -0.38 1.50
H -0.97 -1.63 -0.24
H -1.88 -0.44 -1.15
H 0.20 0.49 -1.95
H 1.41 -1.61 -0.03
H 2.35 -0.65 -1.27
H 1.68 1.47 -0.10
H 0.13 1.80 1.99

Saddle point (Å), 257 kJ/mol above the start
C -1.50 0.29 0.83
C -0.87 -0.65 -0.19
C 0.57 -0.19 -0.41
C 1.31 -0.81 -1.51
C 1.08 0.44 0.76
P -0.14 0.61 2.06
H -1.79 1.23 0.36
H -2.38 -0.15 1.31
H -0.83 -1.67 0.20
H -1.43 -0.68 -1.13
H 0.61 0.67 -1.20
H 2.36 -0.58 -1.65
H 0.75 -1.14 -2.37
H 2.12 0.71 0.87
H -0.26 2.02 2.16

Product (Å), -56 kJ/mol from the start
C -1.56 0.26 0.95
C -0.96 -0.46 -0.27
C 0.52 -0.13 -0.32
C 1.29 -0.47 -1.55
C 1.03 0.39 0.80
P -0.16 0.50 2.17
H -1.94 1.24 0.66
H -2.38 -0.30 1.40
H -1.08 -1.54 -0.17
H -1.46 -0.17 -1.19
H 0.90 0.07 -2.41
H 2.34 -0.23 -1.44
H 1.20 -1.54 -1.78
H 2.08 0.60 0.92
H -0.22 1.90 2.30

Bond lengths, start to saddle to product (Å; atoms in order): C3–H11 1.08, 1.16, 2.14; C4–C5 1.50, 2.61, 2.52; C4–H11 2.22, 1.66, 1.09